Reactions found by calculation (gas phase, electronic energies; relative to separate molecules; machine-learned potential, ±4 kJ/mol)

C(C1=[PH]2N=[C:4]12)=[O:3].C/[N:1]=[CH:2]\C(=O)F>>C[N:1]1[CH:2](C(=O)F)[O:3]C=C2[PH]3=N[C:4]231
formed N1-C4, C2-O3
barrier 35 kJ/mol, reaction energy -266 kJ/mol